Loss of ethanol, calculated (electronic energies, gas phase; products apart; closed-shell steps only; from a machine-learned potential, ±0.6 kcal/mol)

reaction energy, barrier in kcal/mol
- C=CC(C)(S)OCC → C=CC(C)=S.CCO: 11, 38
- CCO/C(S)=C/OC → CCO.COC=C=S: 23, 40
- C=CC(C)(S)OCC → C=CC(=C)S.CCO: 16, 68
- CCOC(CS)(OC)OC=N → CCO.CO/C(=C/S)OC=N: 25, 72
- OCCCS → C=S.CCO: 27, 83